Computed reactions, easiest found (electronic energies, gas phase; reactants and products apart; from a machine-learned potential, ±0.8 kcal/mol)

reactant: CNCC(C)=O.N=C1C=CC1O
product: CN/C=C(/C)O[C@H]1CC(=N)[C@@H]1O
barrier: 37.2 kcal/mol
reaction energy: -12.1 kcal/mol

reactant: CNCC(C)=O.N=C1C=CC1O
product: CNC[C@](C)(O)[C@H]1C=C(O)C1=N
barrier: 41.3 kcal/mol
reaction energy: -21.0 kcal/mol

reactant: CNCC(C)=O.N=C1C=CC1O
product: CNC[C@](C)(O)[C@@H]1C=C(O)C1=N
barrier: 41.8 kcal/mol
reaction energy: -19.7 kcal/mol

reactant: C=C(N)C(C)(Cl)/C=C(\C)CC
product: C=C(N)C(=C)/C=C(\C)CC.Cl
barrier: 35.9 kcal/mol
reaction energy: 16.2 kcal/mol

reactant: C=C(N)C(C)(Cl)/C=C(\C)CC
product: C=C(CC)[C@H]1[C@](C)(N)[C@@]1(C)Cl
barrier: 44.6 kcal/mol
reaction energy: 10.1 kcal/mol

reactant: C=C(N)C(C)(Cl)/C=C(\C)CC
product: C=C(N)C(C)=C=C(C)CC.Cl
barrier: 46.9 kcal/mol
reaction energy: 21.7 kcal/mol

reactant: C=C(N)C(C)(Cl)/C=C(\C)CC
product: C#CN.CC/C(C)=C/C(C)Cl
barrier: 122.1 kcal/mol
reaction energy: 41.3 kcal/mol